Easiest reactions found, calculated (gas phase, electronic energies; relative to separate molecules; ±0.4 kcal/mol)

reactant: C#N.O=CCS
product: N=CO/C=C/S
barrier: 38.2 kcal/mol
reaction energy: +1.4 kcal/mol

reactant: C#N.O=CCS
product: N=CSCC=O
barrier: 53.9 kcal/mol
reaction energy: -11.8 kcal/mol

reactant: C#N.O=CCS
product: C=NO/C=C/S
barrier: 58.2 kcal/mol
reaction energy: +36.6 kcal/mol